Computed reactions, easiest found (gas phase, electronic energies; reactants and products apart; from a machine-learned potential, ±0.8 kcal/mol)

Start: C=C1NC(C)OCO1

| product | reaction energy (kcal/mol) | barrier (kcal/mol) | kind |
|---|---|---|---|
| C=C([O-])/[NH+]=C/C.C=O | +36.9 | 39.3 | retro-[4+2] cycloaddition |
| CC1=NC(C)OCO1 | -16.8 | 52.8 | [1,3] hydrogen shift |
| C=COCOC(C)=N | +3.6 | 58.1 |  |
| C=C=NC(C)OCO | +17.3 | 72.2 |  |
| C.C=C1N=COCO1 | +8.9 | 96.7 | loss of methane |

---

Start: C=C(C)CN.CC1=CSNO1

| product | reaction energy (kcal/mol) | barrier (kcal/mol) | kind |
|---|---|---|---|
| C/C(=C\N)C[C@H]1SNO[C@@H]1C | -25.2 | 39.9 | addition |
| C=C(CN)C[C@H]1SNO[C@@H]1C | -20.3 | 41.5 | addition |
| C=C(C)[C@H](N)[C@]1(C)CSNO1 | -23.6 | 74.9 | addition |

---

Start: CC#CCN=N.CC(Cl)SC#N

| product | reaction energy (kcal/mol) | barrier (kcal/mol) | kind |
|---|---|---|---|
| C=C=C(CN=N)C(=N)SC(C)Cl | -16.4 | 32.6 | addition |
| CC(=C=CN=N)C(=N)SC(C)Cl | -18.1 | 34.8 | addition |
| C=C=C(CN=N)/N=C/SC(C)Cl | -7.2 | 40.4 | addition |